Easiest reactions found, calculated (gas phase, electronic energies; reactants and products apart; closed-shell steps only; machine-learned potential)

product, reaction energy, barrier (kJ/mol)

Reactions of C#C/C=C/N.O/C(F)=C\S
C#C[C@@H]1[CH-][NH2+][C@](O)(F)[C@H]1S	118 ± 3	195 ± 3

---

Reactions of C=C1CCSCC1=C
C=C(C)C(=C)CC=S	66 ± 2	237 ± 2
C=C1CS[C@@H]2C[C@]12C	29 ± 2	332 ± 9

---

Reactions of CC(=O)CCPB(O)O
C=C(C)O.C=PB(O)O	162 ± 3	218 ± 3
CC1(O)CCP1B(O)O	29 ± 3	230 ± 9
C/C(O)=C\CPB(O)O	51 ± 3	289 ± 3
C=C(O)CCPB(O)O	58 ± 3	294 ± 3
CC(=O)CC=P.OBO	144 ± 3	295 ± 3
CC1CCP(=[B-](O)O)=[O+]1	-54 ± 3	331 ± 3
CC1CC=[PH](B(O)O)O1	121 ± 3	347 ± 3
C.O=C=CCPB(O)O	126 ± 3	392 ± 3